[R]c1ccc[nH]1 with ammonium (hydrogen transfer between molecules): calculated barriers against R (gas phase, electronic energies; relative to the pair in contact; products in contact; lowest routes found; machine-learned potential, ±0.5 kcal/mol)

R = bromo: Brc1ccc[nH]1.[NH4+] → BrC1=[NH+]C=CC1.N

| R | barrier (kcal/mol) | reaction energy (kcal/mol) |
|---|---|---|
| bromo | 13.6 | 11.2 |
| chloro | 13.1 | 10.7 |
| amino | 6.5 | -12.5 |
| isopropenyl | 10.1 | 4.5 |
| fluoro | 11.8 | 9.2 |